Computed reactions, easiest found (gas phase, no zero-point energy; products apart)

CCN1CCP1O
  CC[NH+]1CCP1[O-]   Ea = 115 ± 2 kJ/mol, energy change 22 ± 2 kJ/mol  ([1,3] hydrogen shift)
  CCN(CC)P=O   Ea = 248 ± 2 kJ/mol, energy change -79 ± 2 kJ/mol
  C=C.CC/N=P\O   Ea = 266 ± 9 kJ/mol, energy change 81 ± 2 kJ/mol  (retro-[2+2] cycloaddition)
  C=CN(CC)PO   Ea = 286 ± 2 kJ/mol, energy change 25 ± 2 kJ/mol